Loss of water: 6 computed examples (gas phase, electronic energies; products apart; closed-shell steps only)

barrier, reaction energy in kcal/mol
NCC(CCl)CCO | C=CC(CN)CCl.O | 70 ± 1 | +12 ± 1
C[Si](C)(C)/C=C/CCO | C=C/C=C/[Si](C)(C)C.O | 69 ± 1 | +9 ± 1
CCC(CN)CO | C=C(CC)CN.O | 73 ± 1 | +12 ± 1
BCN(O)C=C=C | BC/N=C\C#C.O | 49 ± 2 | -23 ± 1
OC1=CCON=C/C1=C/S | O.S=CC1=C=CCON=C1 | 47 ± 1 | +43 ± 1
CCC(OC)C(=O)NCCO | C=CNC(=O)C(CC)OC.O | 70 ± 1 | +13 ± 1